Calculated reactions, lowest barriers found (electronic energies, gas phase; products apart; closed-shell steps only; machine-learned potential)

Start: C/C=C/C(F)CCC

| product | barrier (kcal/mol) | reaction energy (kcal/mol) |
|---|---|---|
| C/C=C/C=C/CC.F | 59.1 ± 0.6 | 9.4 ± 0.6 |
| C=C/C=C/CCC.F | 69.2 ± 0.6 | 11.8 ± 0.6 |
| CCC[C@H]1[C@H](C)[C@H]1F | 70.6 ± 2.1 | 10.4 ± 0.6 |
| CC=C=CCCC.F | 72.1 ± 0.6 | 25.4 ± 0.6 |
| C[C@H]1CCC[C@@H](F)C1 | 102.7 ± 0.6 | -22.0 ± 0.6 |
| C[C@H]1CC(F)C[C@@H]1C | 103.6 ± 0.6 | -17.2 ± 0.6 |